Calculated reactions and barriers (gas phase, no zero-point energy; products apart; closed-shell steps only; from a machine-learned potential, ±0.7 kcal/mol)

CC(=O)[CH2:2]/C(CCO)=[N:1]/C → CC(=O)/[CH:2]=C(/CCO)[NH:1]C ([1,3] hydrogen shift): broken C2-H3; formed N1-H3; activation energy 45 kcal/mol, reaction energy -7 kcal/mol

C[C:3](C/C(CCO)=[N:1]/[CH3:2])=[O:4] → C[C:3]1([OH:4])CC(CCO)=[N+:1]1[CH2-:2] (rearrangement): broken C2-H5; formed N1-C3, O4-H5; activation energy 62 kcal/mol, reaction energy 46 kcal/mol

C/N=C(/CC(C)=O)[CH2:1][CH2:2][OH:3] → C/N=C(/CC(C)=O)[CH:1]=[CH2:2].[OH2:3] (loss of water): broken C1-H4, C2-O3; formed O3-H4; activation energy 63 kcal/mol, reaction energy 13 kcal/mol

C/N=[C:2](\[CH2:1]CO)[CH2:3]C(C)=[O:4] → CC(=[CH2:3])[OH:4].CN=[C:2]=[CH:1]CO (fragmentation): broken C1-H5, C2-C3; formed O4-H5; activation energy 70 kcal/mol, reaction energy 44 kcal/mol

C/N=C(\CCO)CC([CH3:1])=[O:2] → C/N=C(\CCO)CC(=[CH2:1])[OH:2] ([1,3] hydrogen shift): broken C1-H3; formed O2-H3; activation energy 74 kcal/mol, reaction energy 12 kcal/mol

C/N=C(\CCO)[CH2:1][C:2](=O)[CH3:3] → C/N=C(\CCO)[CH3:1].O=[C:2]=[CH2:3] (loss of ketene): broken C1-C2, C3-H4; formed C1-H4; activation energy 93 kcal/mol, reaction energy 30 kcal/mol

C(=N/[CH3:2])/[CH2:1][SiH3:3] → C(N=[CH2:2])=[CH2:1].[SiH4:3] (fragmentation): broken C1-Si3, C2-H4; formed Si3-H4; activation energy 59 kcal/mol, reaction energy 30 kcal/mol

C/[N:2]=[CH:1]\C[SiH3] → C[NH:2][C:1]C[SiH3] ([1,2] hydrogen shift): broken C1-H3; formed N2-H3; activation energy 79 kcal/mol, reaction energy 30 kcal/mol